Calculated relative energies of isomers, kJ/mol (gas phase, electronic energies; best shapes found; machine-learned potential, ±3 kJ/mol)

CC(CO)c1ccncc1 < C[C@H]1CO[C@H]2CN=CC=C12 ≈ C[C@H]1CO[C@@H]2CN=CC=C12 < C[C@H]1CO[C@@H]2C=NC=C[C@@H]12 < C[C@H]1CO[C@@]12C=CN=CC2
0, 101, 101, 133, 167

CC(C)(C)C1(Cl)CCNC1=O < C=CC(Cl)(C(N)=O)C(C)(C)C < C=CC(Cl)(C(=N)O)C(C)(C)C
0, 65, 124

C/C([BH2-]C=[NH2+])=C/CC1CN1 < B[C@H](N)/C(C)=C\C[C@@H]1CN1 < B[C@H](N)[C@H](C)[C@@H]1C[C@@H]2CN21
0, 4, 57

C=C/N=C(\C)COCC < C=N/C=C(/C)COCC < C=C(COCC)C1CN1 < CCOC[C@]1(C)[C@H]2CN21
0, 7, 65, 120

C/C=N/CN(C)C(=O)ON < CNC/N=C(/C)C(=O)ON < CN/C=N\C(C)=C(/O)ON
0, 52, 104

N#CC[C@H]1CC[C@@H](O)C1 < N#CCC1CCCOC1 < C[C@H]1C[C@H](CC#N)CO1 < C=CCC1COC(=N)C1 < C=CCC(CO)CC#N < OCC1C=C=NCCC1
0, 25, 27, 65, 78, 195